Isomers by computed energy, kcal/mol (gas phase, no zero-point energy; best shapes found)

isomer,energy
C[C@@H]1CCO[Si@H](O)O1,0.0
CCO[SiH2]OC(C)=O,32.1 ± 0.6
CC(=O)CCO[SiH2]O,38.3 ± 0.6
C=C(O)CCO[SiH2]O,51.4 ± 0.6

isomer,energy
CO/C=C/NC(C)=S,0.0
COCC1N=C(C)S1,4.4 ± 0.6
COC/C=N/C(C)=S,6.7 ± 0.6
C=C(S)/N=C/COC,15.8 ± 0.6

isomer,energy
C[C@@H]1C(=O)[C@@H]1CC=N,0.0
C=CC1=CC(C)NO1,10.8 ± 0.6
C=CC1=CCCNO1,10.9 ± 0.6
C/C=C1\ON[C@@H]2C[C@H]12,21.2 ± 0.6

isomer,energy
N[C@@H]1CO[Si@@H](O)O1,0.0
N[C@@H]1CO[Si@H](O)O1,1.6 ± 0.5
NC(=O)CO[SiH2]O,23.7 ± 0.5
N=C(O)CO[SiH2]O,36.8 ± 0.5
NC1(O)CO[SiH2]O1,40.5 ± 0.5
N/C(O)=C\O[SiH2]O,50.3 ± 0.5

isomer,energy
CC1=NSC(=C=O)PN1N,0.0
C=c1[nH]sc(=C=O)[pH]n1N,14.2 ± 0.7
C=C(N=S)N(N)PC=C=O,40.2 ± 2.1

isomer,energy
CC(C)O[SiH2]S,0.0
CCCO[SiH2]S,3.6 ± 0.4
OCCC[SiH2]S,29.9 ± 0.4